[1,2] shift of a group: 6 computed examples (electronic energies, gas phase; closed-shell steps only; machine-learned potential)

reaction energy, barrier in kcal/mol
CO[C]CB(O)O → C=C(OC)B(O)O: -41.0 ± 0.5, 17.0 ± 0.5
Cc1c[nH]nc1[SiH3] → Cc1[c-][n+]([SiH3])[nH]c1: 37.6 ± 0.5, 43.0 ± 0.5
CCN(OC)PN → CCN=[PH](N)OC: -47.0 ± 0.5, 46.5 ± 2.1
N/N=C(\F)P → NN(P)[C]F: 31.9 ± 0.4, 55.5 ± 0.4
O[C@]1(F)SS[C@@H]2CC[C@@]21P → OC1(F)S[S+]2[CH-]CCC21P: 20.0 ± 0.7, 55.9 ± 2.1
C=CCC(C)CSCO → C=CCC(C)C[S+]([CH2-])O: 39.2 ± 0.6, 79.4 ± 0.7